Computed activation energies (electronic energies, gas phase; relative to separate molecules; closed-shell steps only; ±0.8 kcal/mol)

C=C[CH:3]=[CH2:2].COC(=O)C1C[NH:1]1 → C=C[CH2:3][CH2:2][N:1]1CC1C(=O)OC (addition): broken N1–H4; formed N1–C2, H4–C3; barrier 56.3 kcal/mol

C(C=[CH2:3])=[CH2:2].COC(=O)[CH:1]1CN1 → COC(=O)[C:1]1([CH2:3]/C=C\[CH3:2])CN1 (addition): broken C1–H4; formed C1–C3, H4–C2; barrier 57.5 kcal/mol

* * *

CO/[CH:3]=C\C=[CH2:2].SC1N[CH2:1]1 → CO[C@@H:3](/C=C\[CH3:2])[C@@H:1]1N[C@H]1S (addition): broken C1–H4; formed C1–C3, H4–C2; barrier 60.5 kcal/mol